Easiest reactions found, calculated (gas phase, no zero-point energy; products apart; closed-shell steps only; machine-learned potential)

reaction, barrier, reaction energy (kJ/mol)
CC1(C)N=C(S)C=NC1Cl >> CC1(C)NC(=S)C=NC1Cl  119 ± 3  -48 ± 3
CC1(C)N=C(S)C=NC1Cl >> CC(C)=N/C(S)=C\N=C\Cl  177 ± 3  75 ± 3
CC1(C)N=C(S)C=NC1Cl >> CC1(C)NC(S)=CN=C1Cl  201 ± 3  -10 ± 3
CC1(C)N=C(S)C=NC1Cl >> CC1=NC(S)=CN(C)C1Cl  259 ± 3  -2 ± 3
CC1(C)N=C(S)C=NC1Cl >> CC1(C)C(Cl)=N[C@@H]2[C@@H](S)N21  273 ± 3  67 ± 3
CC1(C)N=C(S)C=NC1Cl >> C=C(C)/N=C(/S)C/N=C/Cl  316 ± 3  91 ± 3
OCC1N=NCO1 >> O=CCO.[CH2-][N+]#N  183 ± 2  99 ± 2
OCC1N=NCO1 >> C1=NNCO1.C=O  196 ± 2  82 ± 2
OCC1N=NCO1 >> OCc1nnco1.[H][H]  225 ± 2  34 ± 2
OCC1N=NCO1 >> OCC1[N-][NH+]=CO1  255 ± 2  97 ± 2
OCC1N=NCO1 >> CO.c1nnco1  293 ± 2  3 ± 2
OCC1N=NCO1 >> O/C=C\N=N/CO  307 ± 2  61 ± 2
C=CC#CC1CC1 >> C=CC#C/C=C/C  256 ± 8  -42 ± 1
C=CC#CC1CC1 >> C=C=C=C=CCC  340 ± 2  43 ± 1
C=CC#CC1CC1 >> C1=C=CCCCC=1  346 ± 1  41 ± 1
C=CC#CC1CC1 >> C1=CCCC2CC=12  372 ± 1  98 ± 1
C=CC#CC1CC1 >> C1#C[C@@H]2C[C@@H]2CC1  525 ± 1  84 ± 1
C#CP(/C=C\F)CF >> C#CP(#CCF)CF  284 ± 2  216 ± 2
C#CP(/C=C\F)CF >> C#CP1[C@@H](F)[C@@H]1CF  323 ± 2  -3 ± 2
C#CP(/C=C\F)CF >> FCP1=C=CC(F)C=1  328 ± 2  165 ± 2
C#CP(/C=C\F)CF >> C#C.FC=C=PCF  412 ± 2  187 ± 2